Ring closure (ring of 4): 12 computed examples (electronic energies, gas phase; closed-shell steps only; ±0.5 kcal/mol)

barrier, reaction energy in kcal/mol
C=C(N=O)SN/C(C)=C/C>>C/C=C(\C)NSC1=NOC1  37  0
O=C(SP)C1=CC1>>PSC1=C2CC2O1  64  53
C=CC(=O)N(C)OCC>>CCON(C)C1=CCO1  61  38
C=C(C(F)=C=O)C(O)CN>>NCC(O)C1=C(F)C(=O)C1  27  -7
C=C(SNC)/C(C)=C/OC>>CNSC1=C(C)C(OC)C1  34  6
C=C(F)C(=O)OC>>COC1=C(F)CO1  73  50
C#CC(C)NPC>>CP[NH+]1C=[C-]C1C  62  58
[C-]#[N+]C(=C=C(F)CN=O)C=N>>[C-]#[N+]C1=CN/C1=C(\F)CN=O  38  1
C=C(C)/C(O)=C/OC>>COC1CC(C)=C1O  39  9
C=CC1=C(O)CC1>>OC12CC=C1CC2  68  36
C=CN=C>>C1=NCC1  40  6
C/C=N/C(=N)C=O>>CC1N=C(C=O)N1  34  12